Addition: 15 computed examples (gas phase, no zero-point energy; relative to separate molecules; closed-shell steps only)

(barrier, reaction energy; kJ/mol)
N#CC(=O)N1NO1.NC=C=C(F)Br | N=C/C(C(=N)C(=O)N1NO1)=C(/F)Br | 49 ± 4 | -141 ± 4
CC(Cl)=C(O)O.CNC=C(C)C | CN[C@@H](C(C)C)[C@@](C)(Cl)C(=O)O | 50 ± 4 | -159 ± 4
PCC(Br)Br.S=NC1COC1 | BrC(Br)CPSNC1COC1 | 65 ± 9 | -196 ± 9
N=c1[c-][nH+]c(Br)no1.NBCC=O | N=C1ON=C(Br)NC1NBCC=O | 91 ± 4 | -222 ± 4
C=C/N=N/C.C[Si](N)(O)C=O | CN/N=C\CC(=O)[Si](C)(N)O | 120 ± 3 | -128 ± 3
C#CN=C=O.CC(S)(Cl)CS | C=C=NC(=O)SCC(C)(S)Cl | 122 ± 3 | -112 ± 3
C=C/N=N/C.C[Si](N)(O)C=O | C/N=N/CCC(=O)[Si](C)(N)O | 139 ± 3 | -123 ± 3
C1=NCN=CC1.N=C(O)C(=N)F | N=C(F)[C@@](N)(O)[C@@H]1CC=NC=N1 | 148 ± 4 | -72 ± 4
C#CC(F)N=C.C/N=C(\Cl)OC | C=N[C@@H](F)/C=C/[C@](Cl)(N=C)OC | 149 ± 4 | -133 ± 4
CC1=C(P)C1C.CPCCS | CPCCS[C@@]1(C)[C@H](C)[C@@H]1P | 153 ± 4 | -174 ± 3
CC1=C(P)C1C.CPCCS | CPCCS[C@@]1(C)[C@@H](C)[C@@H]1P | 159 ± 4 | -177 ± 3
C/C=C\C=N\C.ClC1=C[C@@H]2S[C@H]12 | CN/C=C\[C@@H](C)[C@]12S[C@H]1C=C2Cl | 167 ± 4 | -96 ± 4
BNC(=C)C.CC(Br)=C=N | BN=C(C)CN/C=C(\C)Br | 211 ± 3 | -78 ± 3
BCN/C=C/O.CPC(=O)CF | BCNC(CO)CPC(=O)CF | 266 ± 4 | -75 ± 4
COn1ncnn1.FC1=CCN1 | CON1N=NCN1C1(F)C=CN1 | 287 ± 4 | 45 ± 4